Computed reactant, transition state and product (electronic energies, gas phase; ±0.7 kcal/mol)

CC[C@@](P)(S)[C@H](C)N → CCC1(C(C)N)[PH3]S1

Start (Å)
C -1.357 -1.838 0.246
C -1.017 -0.803 -0.819
C 0.300 -0.035 -0.598
P 1.832 -1.079 -0.837
S 0.336 1.190 -1.960
C 0.371 0.645 0.800
C -0.859 1.482 1.114
N 1.543 1.480 1.024
H -1.494 -1.388 1.228
H -2.286 -2.341 -0.019
H -0.582 -2.598 0.329
H -0.965 -1.287 -1.794
H -1.829 -0.074 -0.882
H 1.548 -2.084 0.116
H 1.353 -1.829 -1.931
H 1.630 1.520 -1.863
H 0.427 -0.171 1.526
H -0.743 1.918 2.104
H -1.774 0.894 1.098
H -0.961 2.292 0.390
H 1.504 2.292 0.420
H 2.402 0.987 0.808

Saddle point (Å), 37.4 kcal/mol above the start
C -1.297 -1.904 0.228
C -1.122 -0.780 -0.787
C 0.131 0.078 -0.578
P 1.665 -0.789 -1.025
S 0.371 1.285 -1.934
C 0.236 0.701 0.841
C -0.957 1.600 1.118
N 1.458 1.462 1.070
H -1.451 -1.522 1.237
H -2.160 -2.515 -0.028
H -0.425 -2.561 0.251
H -1.086 -1.189 -1.798
H -1.985 -0.116 -0.763
H 2.157 -1.802 -0.132
H 1.322 -1.581 -2.120
H 2.136 0.481 -1.652
H 0.237 -0.119 1.565
H -0.837 2.054 2.099
H -1.896 1.049 1.098
H -1.004 2.391 0.369
H 1.612 2.086 0.284
H 2.271 0.866 1.161

Product (Å), 25.4 kcal/mol from the start
C -1.281 -1.895 0.346
C -1.139 -0.831 -0.737
C 0.080 0.090 -0.594
P 1.557 -0.706 -1.175
S 0.246 1.260 -1.991
C 0.235 0.728 0.812
C -0.988 1.579 1.122
N 1.427 1.549 0.965
H -1.454 -1.455 1.327
H -2.126 -2.546 0.124
H -0.392 -2.524 0.416
H -1.105 -1.294 -1.724
H -2.012 -0.178 -0.756
H 2.036 -1.802 -0.389
H 1.353 -1.331 -2.395
H 2.685 0.095 -1.217
H 0.304 -0.079 1.547
H -0.852 2.047 2.093
H -1.904 0.990 1.139
H -1.091 2.357 0.366
H 1.537 2.129 0.138
H 2.263 0.994 1.084

Bond lengths, start to saddle to product (Å; atoms in order): S5–H16 1.34, 1.96, 2.81; P4–S5 2.94, 2.61, 2.50; P4–H16 2.80, 1.49, 1.38


CC/C(C)=C(/CCO)SN → C=C(SN)C(C)CC.C=O (loss of formaldehyde)

Start (Å)
C 1.782 -2.017 -1.355
C 1.855 -0.988 -0.227
C 0.483 -0.678 0.324
C 0.056 -1.585 1.444
C -0.291 0.298 -0.188
C -1.663 0.677 0.290
C -1.614 1.892 1.208
O -0.851 1.649 2.378
S 0.430 1.343 -1.444
N -0.947 1.985 -2.214
H 2.776 -2.269 -1.721
H 1.307 -2.936 -1.014
H 1.199 -1.623 -2.185
H 2.475 -1.378 0.583
H 2.355 -0.089 -0.588
H 0.692 -1.431 2.319
H -0.972 -1.445 1.753
H 0.188 -2.627 1.142
H -2.292 0.914 -0.568
H -2.117 -0.156 0.822
H -2.617 2.142 1.549
H -1.214 2.752 0.662
H 0.003 1.317 2.090
H -0.998 1.678 -3.173
H -0.939 2.993 -2.177

Saddle point (Å), 43.2 kcal/mol above the start
C 2.081 -1.783 -0.821
C 1.841 -0.629 0.147
C 0.380 -0.441 0.529
C -0.194 -1.635 1.289
C -0.494 0.209 -0.415
C -1.799 0.526 -0.015
C -1.436 1.822 1.250
O -0.472 1.502 2.050
S 0.275 1.073 -1.721
N -1.017 1.941 -2.398
H 3.137 -1.861 -1.077
H 1.775 -2.733 -0.384
H 1.522 -1.642 -1.746
H 2.402 -0.805 1.068
H 2.242 0.298 -0.272
H 0.535 -1.963 2.031
H -1.103 -1.377 1.826
H -0.403 -2.474 0.625
H -2.432 1.032 -0.730
H -2.298 -0.224 0.584
H -2.447 1.812 1.672
H -1.267 2.675 0.577
H 0.262 0.470 1.328
H -1.143 1.690 -3.367
H -0.861 2.935 -2.316

Product (Å), 16.9 kcal/mol from the start
C 1.537 -2.027 -1.048
C 1.858 -0.904 -0.070
C 0.623 -0.288 0.611
C -0.042 -1.278 1.558
C -0.344 0.288 -0.399
C -1.622 -0.065 -0.549
C -1.548 2.218 1.794
O -0.769 1.966 2.680
S 0.422 1.548 -1.377
N -0.866 2.090 -2.346
H 2.449 -2.405 -1.508
H 1.045 -2.862 -0.552
H 0.880 -1.674 -1.842
H 2.518 -1.274 0.718
H 2.412 -0.122 -0.592
H 0.695 -1.647 2.271
H -0.844 -0.804 2.121
H -0.453 -2.135 1.025
H -2.244 0.408 -1.293
H -2.051 -0.836 0.074
H -2.595 1.882 1.831
H -1.246 2.795 0.908
H 0.978 0.554 1.215
H -0.678 1.915 -3.321
H -1.028 3.076 -2.200

Changing bonds at start, saddle and product (Å; atoms numbered as listed): C6–C7 1.52, 1.85, 3.27; O8–H23 0.96, 1.46, 2.68; C3–H23 2.71, 1.22, 1.10


CC/C(N=S)=C(\O)OC(C)=N → CC/C(N=S)=C(\[O-])OC(C)=[NH2+] ([1,5] hydrogen shift)

Start (Å)
C 2.916 0.954 -1.205
C 1.971 1.582 -0.182
C 1.107 0.558 0.493
N 1.460 -0.187 1.570
S 2.911 -0.006 2.234
C -0.149 0.302 -0.010
O -0.615 0.925 -1.066
O -0.920 -0.639 0.612
C -2.177 -0.962 0.231
C -2.718 -2.022 1.129
N -2.744 -0.399 -0.758
H 2.353 0.470 -2.002
H 3.557 1.712 -1.652
H 3.553 0.209 -0.730
H 1.335 2.321 -0.668
H 2.550 2.085 0.592
H -1.544 0.602 -1.235
H -2.088 -2.907 1.062
H -3.738 -2.272 0.854
H -2.684 -1.673 2.159
H -3.678 -0.750 -0.913

Saddle point (Å), 4.2 kcal/mol above the start
C 2.928 0.968 -1.215
C 1.984 1.598 -0.192
C 1.125 0.573 0.487
N 1.477 -0.171 1.555
S 2.933 0.003 2.226
C -0.139 0.328 -0.030
O -0.674 0.886 -1.038
O -0.888 -0.657 0.660
C -2.110 -0.970 0.280
C -2.733 -2.022 1.124
N -2.652 -0.384 -0.730
H 2.363 0.482 -2.011
H 3.569 1.724 -1.667
H 3.564 0.224 -0.739
H 1.343 2.332 -0.679
H 2.567 2.102 0.580
H -1.808 0.390 -1.135
H -2.127 -2.924 1.066
H -3.746 -2.232 0.797
H -2.734 -1.690 2.158
H -3.587 -0.656 -0.981

Product (Å), 0.2 kcal/mol from the start
C 2.998 0.977 -1.180
C 2.048 1.615 -0.168
C 1.139 0.602 0.466
N 1.429 -0.163 1.527
S 2.871 -0.046 2.256
C -0.111 0.421 -0.133
O -0.639 0.937 -1.105
O -0.902 -0.629 0.608
C -2.090 -0.963 0.280
C -2.700 -2.018 1.131
N -2.747 -0.436 -0.722
H 2.438 0.503 -1.986
H 3.655 1.729 -1.620
H 3.616 0.225 -0.695
H 1.443 2.381 -0.652
H 2.626 2.081 0.633
H -2.253 0.276 -1.265
H -2.086 -2.913 1.065
H -3.718 -2.242 0.828
H -2.683 -1.682 2.166
H -3.679 -0.748 -0.923

Changing bonds at start, saddle and product (Å; atoms numbered as listed): O7–H17 1.00, 1.24, 1.75; N11–H17 1.63, 1.21, 1.02